Computed activation energies (gas phase, no zero-point energy; relative to separate molecules; closed-shell steps only; from a machine-learned potential)

**C[C@@H]1CC(Br)C[C@@H](C)S1**

| product | barrier (kcal/mol) |
|---|---|
| Br.C[C@@H]1C=CC[C@@H](C)S1 | 56 ± 1 |
| C[C@@H]1C[C@@H](CBr)[C@@H](C)S1 | 71 ± 1 |
| C/C=C/[C@@H](Br)C[C@@H](C)S | 75 ± 2 |
| Br.C[C@@H]1C[C@H]2C[C@H](C2)S1 | 75 ± 1 |
| C/C=C/[C@H](Br)C[C@@H](C)S | 76 ± 2 |
| CCCC(Br)CC(C)=S | 76 ± 2 |
| C=CC[C@@H](Br)C[C@@H](C)S | 80 ± 1 |

---

**C=COC(C)(N)C(C)=O**

| product | barrier (kcal/mol) |
|---|---|
| CC(=N)C(C)=O.CC=O | 29 ± 1 |
| C/C(N)=C(\C)OCC=O | 34 ± 1 |
| C=CO.CC(=N)C(C)=O | 45 ± 1 |
| C/C(N)=C(\C)O.C=C=O | 52 ± 1 |

---

**C/C=C(\NN)N(CC)CC**

| product | barrier (kcal/mol) |
|---|---|
| C/C=C(\[N-]N)[NH+](CC)CC | 48 ± 1 |

---

**CO[C@@H]([C@@H](O)S)N(O)C=N**

| product | barrier (kcal/mol) |
|---|---|
| COC(C=S)N(O)C=N.O | 41 ± 1 |
| COC(C=O)N(O)C=N.S | 55 ± 1 |
| CO/C=C(/O)S.N/C=N/O | 60 ± 1 |

---

**C[C@@H]1[O+](C)[BH2-][C@@]1(NO)OF**

| product | barrier (kcal/mol) |
|---|---|
| CC(C(=O)NO)[O+](C)[BH2-]F | 20 ± 2 |
| COC(C)/C(=[NH+]/O)O[BH2-]F | 22 ± 1 |
| BOC.C/C=C(\NO)OF | 31 ± 1 |
| CC1/C(=N/O)[BH2-][O+]1C.OF | 46 ± 1 |

---

**C/C(=C/S)C(C)C#CO**

| product | barrier (kcal/mol) |
|---|---|
| C[C@@H]1/C(=C\O)[C@@]1(C)C=S | 31 ± 1 |
| C/C=C1/C(C)=CSC1O | 48 ± 2 |
| C.C/C(C=S)=C/C#CO | 66 ± 1 |

---

**C=C(N)C#C/C=C/O**

| product | barrier (kcal/mol) |
|---|---|
| C=C(N)C#CCC=O | 61 ± 1 |
| NC1=C=C=CC(O)C1 | 71 ± 1 |
| CC(N)=C=C=C[C]O | 72 ± 1 |
| C=C(N)C=C=CC=O | 80 ± 1 |
| C=C1NC1=C=CCO | 84 ± 1 |

---

**CN1NNC1=S.NOC/C=N\S**

| product | barrier (kcal/mol) |
|---|---|
| CN1NN=C1S.NOC/C=N\S | 22 ± 1 |
| CN(NN)C(=S)NOC/C=N\S | 70 ± 1 |